Substituent effects on [R]C=CCCl with acetic acid (addition), computed (gas phase, no zero-point energy; relative to separate molecules; lowest routes found; ±0.6 kcal/mol)

R = silyl: CC(=O)O.[SiH3]/C=C/CCl → CC(O)(O)C([SiH3])/C=C\Cl

| R | barrier (kcal/mol) | reaction energy (kcal/mol) |
|---|---|---|
| methyl | 46 | +1 |
| H | 44 | -1 |
| silyl | 44 | +1 |
| acetoxy | 49 | +1 |
| methoxy | 51 | +6 |